Calculated barriers (gas phase, electronic energies; closed-shell steps only)

C#C/C(=C(\C)C(C)=[S:2])[CH3:1]>>C#CC(/C(C)=C(/C)[SH:2])=[CH2:1]
broken C1–H3; formed S2–H3
barrier 1.18 ± 0.03 eV

C/C(C#[CH:1])=[C:2](/C)C(=S)[CH3:3]>>CC(=C=[CH2:1])[C:2]1(C)C(=S)[CH2:3]1
broken C3–H4; formed C1–H4, C2–C3
barrier 3.31 ± 0.03 eV

N#C[C@@:1]12[CH2:2][C@@H:3]1[N:4]2C#N>>N#C/[C:1]([CH:3]=[CH2:2])=[N:4]/C#N
broken C1–C2, C3–N4
barrier 1.86 ± 0.09 eV

N#C[C@@:2]12[CH2:3][C@@H:4]1[N:5]2C#[N:1]>>N#C[C:2](=[CH2:3])/[CH:4]=[N:1]/C#[N:5]
broken C2–N5, C3–C4, C4–N5; formed N1–C4
barrier 3.98 ± 0.09 eV

N#CN1[C@]2([C:2]#[N:1])C[C@H:3]12>>N#CN1[C@]23C[C@:3]12[C:2]3=[NH:1]
broken C3–H4; formed N1–H4, C2–C3
barrier 4.15 ± 0.02 eV

C/C=C\CN/[Si-:1]=[NH+:2]/[OH:3]>>C/C=C\CN[Si:1](=[NH:2])[OH:3]
broken N2–O3; formed Si1–O3
barrier 1.57 ± 0.09 eV

C/[CH:1]=[CH:2]\CN/[Si-]=[NH+:3]/O>>C[CH2:1][CH:2]1CN[Si-]=[N+:3]1O
broken N3–H4; formed C1–H4, C2–N3
barrier 3.33 ± 0.03 eV

C/C=[CH:1]\[CH2:2][NH:3]/[Si-]=[NH+]/O>>CC=[CH2:1].O/[NH+]=[Si-]/[N:3]=[CH2:2]
broken C1–C2, N3–H4; formed C1–H4
barrier 3.71 ± 0.09 eV

CC12CC(=O)C(=[O:4])[O:3][N:2]1[CH2:1]C2>>CC1(CC(=O)C(=[O:3])[OH:4])C[CH:1]=[N:2]1
broken C1–H5, N2–O3; formed O4–H5
barrier 1.71 ± 0.03 eV

O=C1C[C:2]2([CH3:1])CC[N:3]2OC1=O>>O=C1C[C:2](=[CH2:1])CC[NH:3]OC1=O
broken C1–H4, C2–N3; formed N3–H4
barrier 3.00 ± 0.03 eV

CC12CC(=O)[C:4](=O)[O:3][N:2]1[CH2:1]C2>>CC1([N:2]=[O:3])CC(=O)[C:4](=O)[CH2:1]C1
broken C1–N2, O3–C4; formed C1–C4
barrier 3.07 ± 0.03 eV

C[C:1]12CC(=O)C(=O)O[N:4]1[CH2:3][CH2:2]2>>C[C:1]1=[N:4]OC(=O)C(=O)C1.[CH2:2]=[CH2:3]
broken C1–C2, C3–N4
barrier 3.28 ± 0.03 eV

CC12CC(=O)C(=[O:5])[O:4][N:3]1[CH2:2][CH2:1]2>>CC1([CH3:1])CC(=O)C(=[O:4])[O:5][CH:2]=[N:3]1
broken C1–C2, C2–H6, N3–O4; formed C1–H6, C2–O5
barrier 3.39 ± 0.03 eV

C[C:1]12CC(=O)C(=O)O[N:3]1[CH2:2]C2>>C[CH:1]1CC(=O)C(=O)O/[N:3]=[CH:2]/C1
broken C1–N3, C2–H4; formed C1–H4
barrier 4.89 ± 0.09 eV

C1CS[C:2]([OH:1])([Br:3])C1>>C1CS[C:2](=[O:1])C1.[BrH:3]
broken O1–H4, C2–Br3; formed Br3–H4
barrier 0.70 ± 0.02 eV

Br[C:2]1([OH:1])CCC[S:3]1>>Br[C:2](CCC[SH:3])=[O:1]
broken O1–H4, C2–S3; formed S3–H4
barrier 1.85 ± 0.02 eV

O[C:1]1([Br:2])SCC[CH2:3]1>>O[C@H:1]1SCC[C@H:3]1[Br:2]
broken C1–Br2, C3–H4; formed C1–H4, Br2–C3
barrier 2.72 ± 0.02 eV

O[C:1]1(Br)[CH2:2]CC[S:3]1>>O/[C:1](Br)=[CH:2]\CC[SH:3]
broken C1–S3, C2–H4; formed S3–H4
barrier 3.14 ± 0.09 eV

Br[C:2]1([OH:1])SCC[CH2:3]1>>Br[C:2]1=[CH:3]CCS1.[OH2:1]
broken O1–C2, C3–H4; formed O1–H4
barrier 3.15 ± 0.02 eV

C=C(O)/C(=C/[CH2:2][NH2:3])[NH2:1]>>C=C(O)C(C=[CH2:2])=[NH:1].[NH3:3]
broken N1–H4, C2–N3; formed N3–H4
barrier 1.54 ± 0.02 eV

N/C(=C\[CH2:2]N)C(O)=[CH2:1]>>NC(/C=[CH:2]/N)=C(\O)[CH3:1]
broken C2–H3; formed C1–H3
barrier 3.03 ± 0.03 eV

CC(C1=C[CH2:2]C(C)CCO1)=[CH2:1]>>CC(=C1C=[CH:2]C(C)CCO1)[CH3:1]
broken C2–H3; formed C1–H3
barrier 3.19 ± 0.02 eV

C=C(C)C1=CCC(C)[CH2:1][CH2:2][O:3]1>>C=C(C)/C(=C/CC(C)[CH:1]=[CH2:2])[OH:3]
broken C1–H4, C2–O3; formed O3–H4
barrier 3.20 ± 0.02 eV

C[C:1]1([Cl:2])C2(CC2)CC[CH2:3]1>>C[C:1]1=[CH:3]CCC12CC2.[ClH:2]
broken C1–Cl2, C3–H4; formed Cl2–H4
barrier 1.76 ± 0.03 eV

CC1(Cl)CC[CH2:1][C:2]12[CH2:3][CH2:4]2>>CC1(Cl)CC[CH2:1][CH2:4][C:2]1=[CH2:3]
broken C1–C2, C3–C4; formed C1–C4
barrier 3.68 ± 0.09 eV

Cl[C:2]1([CH3:1])CCC[C:3]12CC2>>Cl[C:2](CCC[CH:3]1CC1)=[CH2:1]
broken C1–H4, C2–C3; formed C3–H4
barrier 4.86 ± 0.03 eV

C[C:1]1(Cl)CCC[C:2]12C[CH2:3]2>>C[CH:1](Cl)CCC[C:2]1=[CH:3]C1
broken C1–C2, C3–H4; formed C1–H4
barrier 5.16 ± 0.03 eV

CC1(Cl)CC[CH2:1][C:2]12C[CH2:3]2>>CC(Cl)(CC[CH3:1])[C:2]1=[CH:3]C1
broken C1–C2, C3–H4; formed C1–H4
barrier 5.20 ± 0.03 eV